Loss of methane: 10 computed examples (gas phase, no zero-point energy; products apart; closed-shell steps only; from a machine-learned potential, ±0.7 kcal/mol)

(barrier, reaction energy; kcal/mol)
CC(=O)Nc1ccc(S)[nH]1>>C.O=C=Nc1ccc(S)[nH]1  83.2  18.0
CCC(=CN(C)O)CC>>C.CCC(=CN=O)CC  108.8  12.9
CCCC(C)(O)OCN>>C.CCCC(=O)OCN  82.1  -8.1
CCC[SiH2]C(C)=N>>C.CCC[SiH2]C#N  95.0  -7.3
CC(C)[C@H](F)C[C@H](C)O>>C.CC(C)C(F)CC=O  90.3  13.4
CC(C)C(C)(C)PCO>>C.C/C(=P/CO)C(C)C  91.3  19.8
CC(=O)Nc1ccc(C(=O)O)[nH]1>>C.O=C=Nc1ccc(C(=O)O)[nH]1  86.3  17.8
CO[C@H](N)[C@@H](CN)[C@@H](C)Cl>>C.C[C@@H](Cl)[C@H](CN)C(N)=O  108.8  -18.7
CC/C=C(\N)[C@H](C)[C@@H](C)C#N>>C.C=CC(=N)[C@H](C)[C@@H](C)C#N  85.1  18.1
CC/C(=C\O)SC(CC)NC>>C.C=C(C=O)SC(CC)NC  66.3  14.5